Calculated reaction energies (gas phase, no zero-point energy; reactants and products apart; from a machine-learned potential)

product, reaction energy (kcal/mol)

C=C(O)OC(O)/N=C/F
O=C(O)CC(F)/N=C/O	-37.9 ± 0.6  ([3,3] sigmatropic shift)
CC(=O)O.O=C/N=C/F	-17.8 ± 0.6  (loss of acetic acid)
O=C(O)CC(F)/N=C\O	-36.2 ± 0.6  ([3,3] sigmatropic shift)
C=C(O)OC=O.N=CF	1.4 ± 0.6
CC(=O)OC(O)/N=C/F	-28.2 ± 0.6  ([1,3] hydrogen shift)
O=C1CN(CF)C(O)O1	-31.6 ± 0.6

* * *

COC(F)(Cl)[SiH2]C
CO[C@H](F)[Si@@H](C)Cl	-34.4 ± 0.5
CO[C@H](F)[Si@H](C)Cl	-33.9 ± 0.5
COC(C)(F)[SiH2]Cl	-25.8 ± 0.5
CO/C(F)=[SiH]\C.Cl	44.1 ± 0.5  (loss of hydrogen chloride)
CO/C(F)=[SiH]/C.Cl	44.1 ± 0.5  (loss of hydrogen chloride)
CCl.C[SiH2]C(=O)F	-5.4 ± 0.5  (loss of chloromethane)
CF.C[SiH2]C(=O)Cl	3.3 ± 0.5  (loss of fluoromethane)

* * *

CC(C)(Cl)ONS
CC(C)=O.Cl.N=S	5.3 ± 2.1
CC(C)(O)Cl.N=S	-3.4 ± 2.1

* * *

C=NCC1NO1.CC(O)OP
C[C@H](O)OPN(C)C[C@@H]1NO1	-34.4 ± 0.8  (addition)
C=NC[C@H](O)N=[PH2]O[C@@H](C)O	-65.5 ± 0.8